Calculated start, saddle point and product (gas phase, no zero-point energy; machine-learned potential, ±0.8 kcal/mol)

C=C1C(=N)C(C)=NN1C → C=c1c([NH-])c(C)[nH][n+]1=C ([1,3] hydrogen shift)

Reactant (Å):
C -1.602 1.563 0.515
C -0.641 0.642 0.350
C -0.807 -0.822 0.161
N -1.826 -1.586 0.263
C 0.546 -1.271 -0.195
C 0.927 -2.666 -0.524
N 1.383 -0.286 -0.166
N 0.724 0.854 0.263
C 1.308 2.123 -0.075
H -1.383 2.615 0.610
H -2.636 1.253 0.560
H -2.653 -1.050 0.527
H 1.992 -2.722 -0.731
H 0.366 -3.019 -1.389
H 0.683 -3.328 0.306
H 0.981 2.477 -1.058
H 2.387 2.005 -0.074
H 1.032 2.862 0.675

Transition state (Å), 74.8 kcal/mol above it:
C -1.660 1.480 1.176
C -0.671 0.707 0.726
C -0.782 -0.664 0.158
N -1.783 -1.461 0.061
C 0.573 -1.035 -0.195
C 1.003 -2.279 -0.872
N 1.404 -0.112 0.255
N 0.713 1.055 0.720
C 1.202 1.931 -0.316
H -1.471 2.454 1.598
H -2.683 1.139 1.103
H -2.635 -1.000 0.378
H 2.083 -2.300 -0.997
H 0.521 -2.363 -1.845
H 0.691 -3.144 -0.286
H 0.738 1.758 -1.288
H 2.147 0.526 -0.336
H 1.393 2.953 -0.022

Product (Å), at +62.2 kcal/mol:
C -1.585 1.696 0.698
C -0.659 0.790 0.324
C -0.867 -0.631 -0.034
N -1.970 -1.331 -0.079
C 0.406 -1.145 -0.338
C 0.758 -2.502 -0.802
N 1.384 -0.182 -0.108
N 0.701 1.008 0.232
C 1.421 2.126 0.492
H -1.334 2.714 0.948
H -2.621 1.397 0.754
H -2.763 -0.743 0.167
H 1.279 -2.475 -1.762
H -0.159 -3.075 -0.917
H 1.407 -3.005 -0.086
H 2.484 2.017 0.611
H 2.015 -0.015 -0.886
H 0.884 3.002 0.805

Changing bonds at start, saddle and product (Å; atoms numbered as listed): C9–H17 1.09, 1.69, 2.62; N7–H17 2.50, 1.14, 1.02


CSCC(=O)Oc1ccccc1 → C=C(O)Oc1ccccc1.C=S

Reactant (Å):
C 0.082 0.987 -1.394
C -0.217 2.230 -1.939
C 0.187 3.394 -1.293
C 0.890 3.317 -0.097
C 1.193 2.078 0.459
C 0.783 0.934 -0.201
O 1.139 -0.314 0.315
C 0.192 -0.949 1.049
O -0.858 -0.460 1.367
C 0.616 -2.356 1.355
S 0.037 -3.456 0.040
C -1.729 -3.431 0.397
H -0.216 0.068 -1.877
H -0.762 2.287 -2.870
H -0.044 4.358 -1.722
H 1.205 4.219 0.407
H 1.739 1.994 1.388
H 1.700 -2.437 1.372
H 0.195 -2.667 2.307
H -2.205 -4.051 -0.359
H -2.123 -2.421 0.341
H -1.923 -3.852 1.382

Transition state (Å), 57.2 kcal/mol above it:
C 0.041 0.730 -1.315
C -0.413 1.905 -1.906
C -0.135 3.138 -1.325
C 0.601 3.202 -0.147
C 1.059 2.035 0.452
C 0.769 0.818 -0.140
O 1.312 -0.328 0.443
C 0.509 -1.129 1.159
O -0.748 -0.815 1.279
C 0.997 -2.339 1.605
S -0.090 -3.549 0.013
C -1.666 -3.060 0.097
H -0.156 -0.238 -1.754
H -0.981 1.857 -2.822
H -0.488 4.047 -1.790
H 0.823 4.158 0.306
H 1.638 2.055 1.365
H 2.038 -2.569 1.438
H 0.498 -2.799 2.440
H -2.086 -2.470 -0.709
H -1.292 -1.644 0.951
H -2.355 -3.534 0.786

Product (Å), at +46.3 kcal/mol:
C 0.502 0.109 -0.826
C 0.033 0.946 -1.833
C -0.040 2.321 -1.633
C 0.361 2.861 -0.414
C 0.825 2.034 0.601
C 0.888 0.665 0.385
O 1.410 -0.103 1.411
C 0.915 -1.358 1.543
O -0.427 -1.332 1.731
C 1.698 -2.433 1.546
S -2.263 -2.521 -1.206
C -2.758 -1.192 -0.441
H 0.558 -0.961 -0.979
H -0.275 0.516 -2.776
H -0.403 2.966 -2.420
H 0.307 3.927 -0.250
H 1.135 2.430 1.557
H 2.750 -2.323 1.349
H 1.294 -3.407 1.772
H -2.152 -0.291 -0.413
H -0.765 -2.228 1.649
H -3.712 -1.156 0.076

Bond lengths, start to saddle to product (Å; atoms in order): C10–S11 1.81, 2.28, 4.82; C12–H21 1.09, 1.70, 3.07; O9–H21 2.55, 1.04, 0.96


C=C[C@@H]([SiH3])S/C=C\[C@@H]1CO1 → [SiH3]/C=C\C[C@@H](C=S)[C@@H]1CO1 ([3,3] sigmatropic shift)

Reactant (Å):
C -2.722 -1.259 -1.231
C -1.465 -1.283 -0.788
C -0.253 -0.882 -1.573
S 0.606 0.504 -0.752
C 1.318 -0.351 0.604
C 1.378 0.130 1.851
Si -0.525 -0.388 -3.375
C 0.764 1.386 2.307
C 1.424 2.221 3.315
O 0.333 1.382 3.678
H -2.976 -0.953 -2.237
H -3.541 -1.543 -0.587
H -1.275 -1.587 0.236
H 0.469 -1.706 -1.589
H 1.785 -1.299 0.364
H 1.909 -0.438 2.606
H -1.309 0.858 -3.454
H -1.245 -1.464 -4.081
H 0.796 -0.185 -3.994
H 0.072 1.859 1.621
H 2.387 1.912 3.703
H 1.218 3.283 3.338

Transition state (Å), 30.9 kcal/mol above it:
C -1.139 -1.333 0.083
C -0.218 -1.909 -0.786
C 0.531 -1.164 -1.692
S 1.996 0.009 -0.195
C 1.302 -0.537 1.219
C -0.016 -0.285 1.606
Si 0.001 0.435 -2.495
C -0.709 1.034 1.498
C -0.010 2.291 1.252
O -0.402 1.928 2.579
H -1.618 -0.411 -0.215
H -1.708 -1.964 0.751
H 0.111 -2.919 -0.568
H 1.292 -1.722 -2.233
H 1.798 -1.361 1.723
H -0.353 -0.843 2.475
H -0.783 1.282 -1.578
H -0.845 0.112 -3.669
H 1.192 1.158 -2.971
H -1.772 1.001 1.287
H 1.055 2.273 1.069
H -0.560 3.122 0.827

Product (Å), at -2.4 kcal/mol:
C -0.799 -0.433 -0.080
C -0.346 -1.611 -0.886
C 0.160 -1.593 -2.126
S 2.102 0.768 -0.102
C 1.372 0.100 1.172
C -0.068 -0.328 1.260
Si 0.458 -0.132 -3.235
C -0.837 0.596 2.185
C -0.612 2.038 2.231
O -0.131 1.181 3.275
H -0.674 0.496 -0.635
H -1.866 -0.546 0.135
H -0.450 -2.570 -0.380
H 0.430 -2.561 -2.543
H 1.935 -0.048 2.089
H -0.063 -1.314 1.739
H -0.201 1.096 -2.755
H -0.081 -0.458 -4.572
H 1.906 0.114 -3.383
H -1.825 0.232 2.445
H 0.160 2.477 1.612
H -1.425 2.691 2.521

Changing bonds at start, saddle and product (Å; atoms numbered as listed): C3–S4 1.83, 2.40, 3.67; C1–C6 5.31, 2.16, 1.53